Computed reactions and their energies (gas phase, electronic energies; reactants and products apart; machine-learned potential, ±3 kJ/mol)

COC1=CC(C)=NC1N
* COc1cc(C)[nH]c1N, energy change -25 kJ/mol  ([1,5] hydrogen shift)
* COC1(N)C=NC(C)=C1, energy change 43 kJ/mol  ([1,5] shift of a group)
* CO/C(C=N)=C/C(C)=N, energy change 62 kJ/mol
* CO/C=C/C(C)=N\C=N, energy change 61 kJ/mol
* C=C1C=C(OC)C(N)N1, energy change 23 kJ/mol  ([1,3] hydrogen shift)


CCCNC(F)=C=O
* C=CC.N=C(F)C=O, energy change -10 kJ/mol  (loss of propene)
* CCC/N=C\F.[C-]#[O+], energy change -97 kJ/mol  (loss of carbon monoxide)
* C=NC(F)=C=O.CC, energy change 75 kJ/mol  (loss of ethane)


CC(Cl)=C=NCl.CC[BH-]1C[NH2+]1
* CCBCNC(C)(Cl)C#N.Cl, energy change -202 kJ/mol


O=c1o[nH]cc1F
* N=CC1(F)OC1=O, energy change -11 kJ/mol  ([1,3] shift of a group)
* O=C=C(F)/C=N\O, energy change 110 kJ/mol
* Oc1oncc1F, energy change 7 kJ/mol  ([1,5] hydrogen shift)